Computed barriers for different R in [R]c1ccccn1 with formonitrile oxide (cycloaddition) (gas phase, no zero-point energy; relative to separate molecules; lowest routes found; machine-learned potential, ±0.03 eV)

R = trifluoromethyl: C#[N+][O-].FC(F)(F)c1ccccn1 → FC(F)(F)C1=NC=C[C@@H]2ON=C[C@H]12

barrier, reaction energy (eV)
- methylsulfonyl  0.79  -0.59
- 4-methylphenyl  0.80  -0.61
- bromo  0.82  -0.62
- trifluoromethoxy  0.83  -0.65
- chloro  0.83  -0.61
- ethynyl  0.84  -0.56
- cyano  0.89  -0.47
- trifluoromethyl  0.92  -0.48
- H  0.93  -0.49